Isomers, calculated energies in eV (gas phase, electronic energies; best shapes found; from a machine-learned potential, ±0.03 eV)

| isomer | energy |
|---|---|
| C=N[C@@]1(C)N=COC[C@@H]1C | 0.00 |
| C=NC(C)(NC=O)C(=C)C | 0.10 |
| C=N[C@@H]1N=C(C)[C@@H](C)CO1 | 0.31 |
| C=NC(C)(/N=C\O)C(=C)C | 0.56 |
| C=NC(=C)C(C)COC=N | 0.75 |
| C=NC(C)(N=C)C(C)C=O | 0.80 |

| isomer | energy |
|---|---|
| C/C=C1/O[C@@](C)(N)[C@@H]1O | 0.00 |
| CC(O)=C=CC(C)(N)O | 0.31 |
| CC#C[C@@H](O)[C@](C)(N)O | 0.32 |
| C/C=C1/O[C@H]1[C@](C)(N)O | 0.65 |

| isomer | energy |
|---|---|
| C=C(Br)C(Br)OC | 0.00 |
| C=C(OC)C(Br)Br | 0.01 |
| COC1CC1(Br)Br | 0.63 |

| isomer | energy |
|---|---|
| C=C(SSNC)C(C)C | 0.00 |
| C/[NH+]=C(\CS[S-])C(C)C | 0.25 |
| CC(C)C1(C)SSN1C | 0.49 |
| C/N=S1\SC1(C)C(C)C | 0.87 |

| isomer | energy |
|---|---|
| O=C1CC=PC1 | 0.00 |
| O=C1CCC=P1 | 0.05 |
| C/C=P\C=C=O | 0.75 |
| C=C1OCC=P1 | 0.78 |
| C=CP1CC1=O | 1.52 |
| C=C=PC(=C)O | 1.63 |

| isomer | energy |
|---|---|
| CC(C)(C)/C(O)=C/C(=O)CF | 0.00 |
| CC(C)(C)C(=O)/C=C(\O)CF | 0.03 |
| CC(C)(C)C(=O)CC(=O)CF | 0.19 |
| CC(C)(C)C(=O)/C=C(/O)CF | 0.35 |
| CC(C)(C)C(=O)C/C(O)=C\F | 0.61 |